Calculated relative energies of isomers, kJ/mol (gas phase, electronic energies; best shapes found; machine-learned potential, ±3 kJ/mol)

isomer,energy
C[Si](C)(C)[C@@H]1C(=O)NC(=O)[C@H]1CC#N,0
C[Si](C)(C)[C@@H]1C(O)=NC(=O)[C@H]1CC#N,67
C[Si](C)(C)C(CCC#N)C(=O)N=C=O,82
C[Si](C)(C)CC(CC#N)C(=O)N=C=O,97

isomer,energy
CC[C@@H]1C[C@H](CBr)CN1,0
C=NC(CC)CCCBr,52
C/C=C/CC(CN)CBr,54

isomer,energy
C/C(C=S)=C1\CCC1=N,0
C=C(N)C(=C)C(C)=C=S,21
CC(=C=S)C1=C(N)CC1,34
CCC(=C=N)C(C)=C=S,45
CC1=C([S-])[NH2+]C2=C1CC2,125

isomer,energy
CP(C)[C@@H]1C(=O)NC(=O)[C@H]1CF,0
CP(C)[C@@H]1C(=O)N=C(O)[C@H]1CF,71
CP(C)CC(CF)C(=O)N=C=O,90

isomer,energy
CCC(C#N)CO,0
C=N/C(O)=C/CC,81
CCC=C=NCO,124

isomer,energy
O/C=C\C(=S)NPCl,0
O[C@@H]1PNC(=S)[C@@H]1Cl,59
N=C(/C=C\PO)SCl,110
OC1C=C(SCl)NP1,131
N=C(/C=C(/O)P)SCl,183
O/C=C\C(=[NH+]/[PH-])SCl,238
[O-]C1CC(SCl)=[NH+]P1,280
OC1C=C([SH+]Cl)[N-]P1,369